Loss of hydrogen cyanide: 12 computed examples (electronic energies, gas phase; products apart; closed-shell steps only; from a machine-learned potential, ±0.6 kcal/mol)

reaction energy, barrier in kcal/mol
- COC(O)(C#N)CC1CCC1 → C#N.COC(=O)CC1CCC1: -3.8, 44.9
- COC(O)(C#N)Cc1ccccc1 → C#N.COC(=O)Cc1ccccc1: -2.1, 45.5
- COCCC(O)(C#N)OC → C#N.COCCC(=O)OC: -3.6, 47.7
- C=C=C(N=C)O/N=C(/C)N → C#N.CC#CO/N=C(/C)N: +10.9, 47.8
- C=CCC(O)(C#N)OC → C#N.C=CCC(=O)OC: -0.4, 49.0
- C/C(S)=C(/CF)SC#N → C#N.C=C(S)C(=S)CF: +22.1, 54.1
- C=NNCO/C=C\N → C#N.N/C=C\OCN: -14.2, 63.0
- N=CN1CCC1(F)F → C#N.FC1(F)CCN1: +15.2, 72.1
- CC#CC(C)(S)C#N → C#N.C=C=C=C(C)S: +29.8, 77.1
- CC(C)=C(C)C#CC=N → C#CC(C)=C(C)C.C#N: +11.9, 99.7
- C=C(C=N)C(C)F → C#N.C=CC(C)F: +14.4, 107.6
- C=C(C#N)C(C)CC → C#N.C=C=C(C)CC: +41.4, 108.9